Calculated relative energies of isomers, kcal/mol (electronic energies, gas phase; best shapes found; from a machine-learned potential, ±0.7 kcal/mol)

| isomer | energy |
|---|---|
| C[C@@H]1[C@H](C)C(C)(C)N[C@]12CN2 | 0.0 |
| CCC(C)C(C)(C)NC1=NC1 | 16.4 |
| C[C@@H](C1=NC1)[C@H](C)C(C)(C)N | 19.8 |

| isomer | energy |
|---|---|
| [NH2+]=CCc1ccc(F)cc1 | 0.0 |
| [NH2+]=C/C=C1/C=CC(F)=CC1 | 17.3 |
| NC[CH+]c1ccc(F)cc1 | 26.2 |
| [NH2+]=C[C@@H]1[C@H]2C=CC(F)=C[C@@H]12 | 28.9 |
| [NH3+][C@@H]1C=C2C=CC(F)=C[C@@H]21 | 47.1 |
| N=CCC1=C[CH+]C(F)=CC1 | 49.7 |